[1,2] shift of a group, calculated (gas phase, electronic energies; closed-shell steps only)

(barrier, reaction energy; kJ/mol)
- BrC1=C=CC=CS1 → Brc1[c-][s+]ccc1: 163 ± 2, -39 ± 2
- CCO[C@]1(F)[C@@H](C)C[C@H]1N → CCO[C@@]1(F)[CH-][NH2+]C[C@@H]1C: 292 ± 9, 176 ± 3
- O[C@]1(Cl)B2O[C@H]21 → [OH+]=C1C2O[B-]12Cl: 68 ± 9, -335 ± 2
- O=NC#COC1=CCC1O → O=[N+]=C=C([O-])C1=CCC1O: 272 ± 9, -245 ± 3
- C[Si](C)(Cl)C[N+](=O)[O-] → C[Si](C)(Cl)CON=O: 285 ± 3, 25 ± 2
- CC(=O)C1=CC(=O)C=CC1([O-])CC#N → CC(=O)C1=CC([O-])=CC(CC#N)C1=O: 45 ± 4, -42 ± 4